Calculated reaction path (gas phase, no zero-point energy; from a machine-learned potential, ±1.3 kcal/mol)

CC1OCOC2=C(OO2)O1 → CC1OCOC(=O)C(=O)O1 (ring opening)

Reactant (Å):
C 1.890 1.258 0.563
C 0.785 0.283 0.287
O -0.451 0.913 0.547
C -1.532 0.095 0.901
O -2.288 -0.342 -0.230
C -1.442 -0.910 -1.086
O -1.648 -2.083 -1.833
O -0.200 -1.971 -2.221
C -0.173 -0.812 -1.425
O 0.898 -0.097 -1.094
H 1.883 1.529 1.616
H 2.846 0.811 0.308
H 1.739 2.151 -0.038
H 0.846 -0.633 0.882
H -1.176 -0.786 1.440
H -2.216 0.696 1.487

Transition state (Å), 8 kcal/mol above it:
C 1.865 1.322 0.512
C 0.796 0.291 0.309
O -0.460 0.888 0.556
C -1.508 0.043 0.932
O -2.268 -0.410 -0.187
C -1.449 -0.953 -1.081
O -1.819 -1.907 -1.986
O -0.113 -1.985 -2.222
C -0.138 -0.945 -1.333
O 0.909 -0.169 -1.041
H 1.864 1.648 1.549
H 2.835 0.898 0.264
H 1.669 2.173 -0.133
H 0.900 -0.582 0.962
H -1.120 -0.830 1.464
H -2.200 0.621 1.532

Product (Å), at -113 kcal/mol:
C 1.762 1.514 0.235
C 0.798 0.370 0.304
O -0.413 0.835 0.837
C -1.372 -0.154 1.007
O -2.167 -0.364 -0.160
C -1.619 -1.013 -1.207
O -2.259 -1.330 -2.160
O 0.367 -2.359 -1.232
C -0.112 -1.275 -1.130
O 0.622 -0.127 -1.025
H 1.941 1.899 1.236
H 2.699 1.177 -0.199
H 1.338 2.301 -0.383
H 1.167 -0.460 0.917
H -0.911 -1.099 1.313
H -2.077 0.191 1.752

Changing bonds at start, saddle and product (Å; atoms numbered as listed): O7–O8 1.50, 1.72, 2.97